Calculated relative energies of isomers, kcal/mol (gas phase, electronic energies; best shapes found; ±0.5 kcal/mol)

isomer,energy
CC(=O)C(C)(C)P,0
CC(=O)PC(C)C,0
CC1(C)PC1(C)O,12
C=C(O)C(C)(C)P,12
C=C(C)C(C)(O)P,17

---

isomer,energy
C[C@H]1C(=O)C[C@H]1SN,0
CC(=C=O)C(C)SN,1
C=C(O)/C(C)=C/SN,3
CC1=C(O)CC1SN,11